Calculated reaction energies (gas phase, no zero-point energy; products apart; closed-shell steps only; machine-learned potential, ±0.6 kcal/mol)

C=CCC[C:1](C=O)([OH:2])[NH2:3]>>C=CCC[C:1](C=O)=[O:2].[NH3:3]
broken C1-N3, O2-H4; formed N3-H4
ΔE = 13 kcal/mol

NC(O)(CC[CH:2]=[CH2:3])[CH:1]=O>>NC1(O)CC[CH2:2][CH2:3][C:1]1=O
broken C1-H4; formed C1-C3, C2-H4
ΔE = -28 kcal/mol

C=CCC[C:1](C=O)([OH:2])[NH2:3]>>C=CCC[C:1](C=O)=[NH:3].[OH2:2]
broken C1-O2, N3-H4; formed O2-H4
ΔE = 14 kcal/mol

C=CCC[C:1](N)([OH:2])[CH:3]=O>>C=CCC[C:1](N)=[O:2].[H:4][H:5].[O+]#[C-:3]
broken C1-C3, O2-H4, C3-H5; formed H4-H5
ΔE = 11 kcal/mol

C=CCCC(O)([NH2:1])[CH:2]=[O:3]>>C=CCC[C@@]1(O)[NH:1][C@H:2]1[OH:3]
broken N1-H4; formed N1-C2, O3-H4
ΔE = 22 kcal/mol

CO[P:1](OC)[O:2][CH2:3]c1ccco1>>CO[P:1](OC)(=[O:2])[CH2:3]c1ccco1
broken O2-C3; formed P1-C3
ΔE = -34 kcal/mol

CO[P:3](OCc1ccco1)[O:2][CH3:1]>>CO[PH:3]OCc1ccco1.[CH2:1]=[O:2]
broken C1-H4, O2-P3; formed P3-H4
ΔE = 42 kcal/mol

COP(OC)O[CH2:1][c:2]1ccc[o:3]1>>COP(OC)O/[CH:1]=[CH:2]\C=C/C=[O:3]
broken C1-H4, C2-O3; formed C2-H4
ΔE = 12 kcal/mol

COP(OC)OCc1c[cH:1][cH:2][o:3]1>>COP(OC)OCC(C=[C:1]=[CH2:2])=[O:3]
broken C1-H4, C2-O3; formed C2-H4
ΔE = 26 kcal/mol

COP(OC)OC[c:1]1[cH:2]cc[o:3]1>>COP(OC)OC[CH:1]=[C:2]=CC=[O:3]
broken C1-O3, C2-H4; formed C1-H4
ΔE = 30 kcal/mol

COCC[C:1](CN)([OH:2])[NH2:3]>>COCC[C:1](CN)=[O:2].[NH3:3]
broken C1-N3, O2-H4; formed N3-H4
ΔE = 10 kcal/mol

COCC[C:1](CN)([OH:2])[NH2:3]>>COCC[C:1](CN)=[NH:3].[OH2:2]
broken C1-O2, N3-H4; formed O2-H4
ΔE = 16 kcal/mol

COC[CH2:3][C:1](O)(CN)[NH2:2]>>COC/[CH:3]=[C:1](\O)CN.[NH3:2]
broken C1-N2, C3-H4; formed N2-H4
ΔE = 20 kcal/mol

COCC[C:1](O)([NH2:2])[CH2:3]N>>COCC[C:1](O)=[NH:2].N[CH3:3]
broken C1-C3, N2-H4; formed C3-H4
ΔE = 16 kcal/mol

COC[CH2:3][C:1](O)(CN)[NH2:2]>>COC[CH3:3].NC[C:1](O)=[NH:2]
broken C1-C3, N2-H4; formed C3-H4
ΔE = 12 kcal/mol